Computed reactions, easiest found (electronic energies, gas phase; products apart; from a machine-learned potential)

reaction, barrier, reaction energy (kJ/mol)
CC1=CCC(=O)C1(F)Cl>>CC1=C(F)C(=O)C=C1.Cl,188 ± 3,89 ± 3
CC1=CCC(=O)C1(F)Cl>>CC1=C(Cl)C(=O)C=C1.F,241 ± 3,52 ± 3
CC1=CCC(=O)C1(F)Cl>>CC(/C=C\C=O)=C(\F)Cl,302 ± 9,95 ± 3
CC1=CCC(=O)C1(F)Cl>>C[C@@]12C[C@@H]1C(=O)[C@]2(F)Cl,303 ± 9,111 ± 3
CC1=CCC(=O)C1(F)Cl>>CC1=CC=C(O)C1(F)Cl,327 ± 3,47 ± 3
CC1=CCC(=O)C1(F)Cl>>C=C1[C@@H]2C[C@]2(O)[C@]1(F)Cl,349 ± 3,180 ± 3
O=C(CF)C(=S)S>>OC1(CF)SC1=S,97 ± 2,50 ± 2
O=C(CF)C(=S)S>>O/C(=C\F)C(=S)S,207 ± 2,20 ± 2
O=C(CF)C(=S)S>>FCC12O[S+]1[C-]2S,235 ± 9,137 ± 2